Calculated reactions, lowest barriers found (gas phase, electronic energies; reactants and products apart; closed-shell steps only)

Start: COC(N)(C#N)CS
→ C=S.COC(N)=C=N: Ea = 58.1 ± 0.6 kcal/mol   ΔE = 61.5 ± 0.6 kcal/mol
→ CO.N#CC(=N)CS: Ea = 58.9 ± 0.6 kcal/mol   ΔE = 17.1 ± 0.6 kcal/mol
→ C=O.N=C=C(N)CS: Ea = 61.3 ± 0.6 kcal/mol   ΔE = 40.5 ± 0.6 kcal/mol
→ COC(=N)C#N.CS: Ea = 84.8 ± 0.6 kcal/mol   ΔE = 13.6 ± 0.6 kcal/mol
→ C=S.COC(N)C#N: Ea = 104.9 ± 0.6 kcal/mol   ΔE = 29.9 ± 0.6 kcal/mol

Start: C=C(F)CNOC
→ C=C(F)C=N.CO: Ea = 60.0 ± 0.5 kcal/mol   ΔE = -22.3 ± 0.5 kcal/mol
→ C=C(F)OC.C=N: Ea = 65.3 ± 2.1 kcal/mol   ΔE = -15.1 ± 0.5 kcal/mol
→ C#CCNOC.F: Ea = 77.3 ± 0.5 kcal/mol   ΔE = 28.1 ± 0.5 kcal/mol
→ C=C=CNOC.F: Ea = 79.8 ± 0.5 kcal/mol   ΔE = 26.8 ± 0.5 kcal/mol

Start: CC12NC1=C2F.O=C1CP1Br
→ [C-]#[N+]/C(C)=C(/F)C1(O)CP1Br: Ea = 9.9 ± 0.8 kcal/mol   ΔE = -92.7 ± 0.8 kcal/mol
→ CC1=C(F)C2(CC(=O)P2Br)N1: Ea = 14.8 ± 0.8 kcal/mol   ΔE = -91.0 ± 0.8 kcal/mol